Easiest reactions found, calculated (gas phase, no zero-point energy; relative to separate molecules; products apart, ions in contact; closed-shell steps only; from a machine-learned potential)

{
 "reactant": "COCSC(=O)NCF",
 "reactions_kj_mol": [
  {
   "product": "C=S.COC(=O)NCF",
   "barrier": 222,
   "reaction_energy": 56,
   "error": 3
  },
  {
   "product": "COCS.O=C=NCF",
   "barrier": 240,
   "reaction_energy": 97,
   "error": 3
  },
  {
   "product": "C=NC(=O)SCOC.F",
   "barrier": 249,
   "reaction_energy": 98,
   "error": 3,
   "type": "loss of hydrogen fluoride"
  },
  {
   "product": "COCSC(=N)OCF",
   "barrier": 338,
   "reaction_energy": 95,
   "error": 3,
   "type": "[1,3] shift of a group"
  },
  {
   "product": "OC1(NCF)COCS1",
   "barrier": 357,
   "reaction_energy": 47,
   "error": 3
  },
  {
   "product": "C=O.COC(=S)NCF",
   "barrier": 359,
   "reaction_energy": 109,
   "error": 3,
   "type": "loss of formaldehyde"
  }
 ]
}
{
 "reactant": "CC1=C=NC=C1NC=S",
 "reactions_kj_mol": [
  {
   "product": "CC#C/N=C\\[C]NC=S",
   "barrier": 140,
   "reaction_energy": 72,
   "error": 9,
   "type": "ring opening"
  },
  {
   "product": "C=C1C=NC=C1NC=S",
   "barrier": 173,
   "reaction_energy": -245,
   "error": 9,
   "type": "[1,3] hydrogen shift"
  },
  {
   "product": "C#[S+].CC1=C=NC=C1[NH-]",
   "barrier": 237,
   "reaction_energy": 215,
   "error": 9,
   "type": "dissociation"
  },
  {
   "product": "CC1=CN=C/C1=N\\C=S",
   "barrier": 299,
   "reaction_energy": -212,
   "error": 9,
   "type": "[1,5] hydrogen shift"
  }
 ]
}
{
 "reactant": "C#CC(=C)Cl.O=C(Cl)C1NN1",
 "reactions_kj_mol": [
  {
   "product": "ClC1=C=COC(Cl)(C2NN2)C1",
   "barrier": 149,
   "reaction_energy": 9,
   "error": 3,
   "type": "[4+2] cycloaddition"
  },
  {
   "product": "C#CC(C)(Cl)OC(Cl)=C1NN1",
   "barrier": 215,
   "reaction_energy": 67,
   "error": 3,
   "type": "addition"
  }
 ]
}
{
 "reactant": "C#C[C@H](C)O/C(=C/C)[C@@H](O)Br",
 "reactions_kj_mol": [
  {
   "product": "CC=C=C[C@H](C)C(=O)[C@@H](O)Br",
   "barrier": 118,
   "reaction_energy": -109,
   "error": 3,
   "type": "[3,3] sigmatropic shift"
  },
  {
   "product": "C#CC=C.CCC(=O)C(O)Br",
   "barrier": 168,
   "reaction_energy": 0,
   "error": 3
  }
 ]
}
{
 "reactant": "OCC(Br)CCl",
 "reactions_kj_mol": [
  {
   "product": "Br.OC/C=C\\Cl",
   "barrier": 235,
   "reaction_energy": 99,
   "error": 2,
   "type": "loss of hydrogen bromide"
  },
  {
   "product": "Br.O/C=C\\CCl",
   "barrier": 249,
   "reaction_energy": 76,
   "error": 2,
   "type": "loss of hydrogen bromide"
  },
  {
   "product": "Br.O/C=C/CCl",
   "barrier": 250,
   "reaction_energy": 77,
   "error": 2,
   "type": "loss of hydrogen bromide"
  },
  {
   "product": "C=C(Br)CO.Cl",
   "barrier": 286,
   "reaction_energy": 85,
   "error": 2,
   "type": "loss of hydrogen chloride"
  },
  {
   "product": "C=C(Br)CCl.O",
   "barrier": 300,
   "reaction_energy": 62,
   "error": 2,
   "type": "loss of water"
  },
  {
   "product": "C=CBr.OCCl",
   "barrier": 325,
   "reaction_energy": 113,
   "error": 2
  },
  {
   "product": "C=O.ClCCBr",
   "barrier": 410,
   "reaction_energy": 88,
   "error": 2,
   "type": "loss of formaldehyde"
  },
  {
   "product": "CC(O)(Br)CCl",
   "barrier": 457,
   "reaction_energy": -21,
   "error": 2
  }
 ]
}
{
 "reactant": "C=NN(C)C(=O)/C=N/CO",
 "reactions_kj_mol": [
  {
   "product": "C=NN(C)C(=O)C=N.C=O",
   "barrier": 190,
   "reaction_energy": 57,
   "error": 3,
   "type": "loss of formaldehyde"
  },
  {
   "product": "CN1NCOC1=C=NCO",
   "barrier": 315,
   "reaction_energy": 152,
   "error": 3
  },
  {
   "product": "C=NN(C)/C(O)=C/N=C\\O",
   "barrier": 321,
   "reaction_energy": 11,
   "error": 3,
   "type": "[1,5] hydrogen shift"
  },
  {
   "product": "[CH]NN(C)C(=O)/C=N/CO",
   "barrier": 355,
   "reaction_energy": 165,
   "error": 3,
   "type": "[1,2] hydrogen shift"
  }
 ]
}
{
 "reactant": "CCC/C(C(C)=O)=C(/C)F",
 "reactions_kj_mol": [
  {
   "product": "C=C(F)/C(CCC)=C(/C)O",
   "barrier": 131,
   "reaction_energy": 41,
   "error": 3,
   "type": "[1,5] hydrogen shift"
  },
  {
   "product": "C=C.C=C(C(C)=O)C(C)F",
   "barrier": 257,
   "reaction_energy": 113,
   "error": 3,
   "type": "loss of ethylene"
  },
  {
   "product": "C=CC.CC(O)=C=C(C)F",
   "barrier": 308,
   "reaction_energy": 213,
   "error": 3,
   "type": "loss of propene"
  },
  {
   "product": "C=C=C(CCC)C(C)=O.F",
   "barrier": 313,
   "reaction_energy": 104,
   "error": 3,
   "type": "loss of hydrogen fluoride"
  },
  {
   "product": "C.C=C(F)C(=C=O)CCC",
   "barrier": 345,
   "reaction_energy": 114,
   "error": 3,
   "type": "loss of methane"
  },
  {
   "product": "CC(=O)[C@H]1CCC[C@@]1(C)F",
   "barrier": 387,
   "reaction_energy": -66,
   "error": 3
  }
 ]
}
{
 "reactant": "CC(=C=N)/C=N/N",
 "reactions_kj_mol": [
  {
   "product": "C/C(C#N)=C/NN",
   "barrier": 141,
   "reaction_energy": -74,
   "error": 2,
   "type": "[1,5] hydrogen shift"
  },
  {
   "product": "CC(=C=N)C#N.N",
   "barrier": 246,
   "reaction_energy": -67,
   "error": 2,
   "type": "loss of ammonia"
  },
  {
   "product": "CC1(/C=N/N)C=N1",
   "barrier": 270,
   "reaction_energy": 82,
   "error": 2
  },
  {
   "product": "CC1=C(N)C1N=N",
   "barrier": 315,
   "reaction_energy": 111,
   "error": 2
  }
 ]
}
{
 "reactant": "N=CC=C=CO.S=C(Br)C1=CNO1",
 "reactions_kj_mol": [
  {
   "product": "N=C/C=C1/[C@@H](O)SC(Br)=C2ON[C@H]21",
   "barrier": 45,
   "reaction_energy": -192,
   "error": 4,
   "type": "[4+2] cycloaddition"
  }
 ]
}
{
 "reactant": "N=C([O-])Cc1ccc(Cl)cc1",
 "reactions_kj_mol": [
  {
   "product": "NC(=O)Cc1[c-]cc(Cl)cc1",
   "barrier": 92,
   "reaction_energy": 87,
   "error": 3,
   "type": "[1,5] hydrogen shift"
  },
  {
   "product": "O=C1CC2=C[CH-]C(Cl)=CC2N1",
   "barrier": 120,
   "reaction_energy": 106,
   "error": 3,
   "type": "ring closure (ring of 5)"
  },
  {
   "product": "Cc1ccc(Cl)cc1.N#C[O-]",
   "barrier": 129,
   "reaction_energy": -42,
   "error": 3
  },
  {
   "product": "N=C=O.[CH2-]c1ccc(Cl)cc1",
   "barrier": 166,
   "reaction_energy": 106,
   "error": 3,
   "type": "dissociation"
  },
  {
   "product": "N/C([O-])=C\\c1ccc(Cl)cc1",
   "barrier": 186,
   "reaction_energy": 3,
   "error": 3,
   "type": "[1,3] hydrogen shift"
  },
  {
   "product": "N/C([O-])=C/c1ccc(Cl)cc1",
   "barrier": 187,
   "reaction_energy": -7,
   "error": 3,
   "type": "[1,3] hydrogen shift"
  },
  {
   "product": "O=C1CC2=CC(N1)C(Cl)=C[CH-]2",
   "barrier": 275,
   "reaction_energy": 264,
   "error": 3,
   "type": "ring closure (ring of 6)"
  },
  {
   "product": "O=C1C[C-]2C=CC(Cl)(C=C2)N1",
   "barrier": 286,
   "reaction_energy": 257,
   "error": 3,
   "type": "ring closure (ring of 7)"
  },
  {
   "product": "NC(=O)Cc1c[c-]c(Cl)cc1",
   "barrier": 300,
   "reaction_energy": 109,
   "error": 3,
   "type": "hydrogen shift"
  }
 ]
}
{
 "reactant": "OCC(Br)Oc1ccccc1",
 "reactions_kj_mol": [
  {
   "product": "O/C=C/Br.O=C1C=CC=CC1",
   "barrier": 284,
   "reaction_energy": 152,
   "error": 3
  },
  {
   "product": "Br[C@H]1CO[C@@]2(C=CC=CC2)O1",
   "barrier": 293,
   "reaction_energy": 83,
   "error": 3
  },
  {
   "product": "O=C(Br)CO.c1ccccc1",
   "barrier": 415,
   "reaction_energy": 5,
   "error": 3
  },
  {
   "product": "BrCOc1ccccc1.C=O",
   "barrier": 420,
   "reaction_energy": 95,
   "error": 3,
   "type": "loss of formaldehyde"
  },
  {
   "product": "O[C@H]1[C@@H](Br)OC2=CCC=C[C@@H]21",
   "barrier": 451,
   "reaction_energy": 60,
   "error": 3
  }
 ]
}
{
 "reactant": "C#C/C(N)=C(\\O)NC",
 "reactions_kj_mol": [
  {
   "product": "C=C=C(N)C(=O)NC",
   "barrier": 124,
   "reaction_energy": -95,
   "error": 2,
   "type": "[1,5] hydrogen shift"
  },
  {
   "product": "C#C/C(N)=C(\\[O-])[NH2+]C",
   "barrier": 171,
   "reaction_energy": 70,
   "error": 2,
   "type": "[1,3] hydrogen shift"
  },
  {
   "product": "C=C=C(N)/C(O)=N\\C",
   "barrier": 309,
   "reaction_energy": -20,
   "error": 2,
   "type": "[1,5] hydrogen shift"
  }
 ]
}